Computed reactant, transition state and product (electronic energies, gas phase; ±0.7 kcal/mol)

CCC1(N)CCCSC1 → CCC1=CCCSC1.N (loss of ammonia)

24
reactant, positions in Å
C -0.762 -2.472 -1.310
C 0.060 -1.796 -0.222
C -0.265 -0.322 0.052
N -1.672 -0.230 0.456
C 0.611 0.160 1.237
C 1.344 1.481 1.021
C 0.405 2.601 0.608
S -0.352 2.273 -1.018
C 0.041 0.515 -1.200
H -0.492 -3.526 -1.382
H -1.830 -2.432 -1.096
H -0.591 -2.027 -2.290
H 1.122 -1.866 -0.471
H -0.083 -2.329 0.721
H -1.903 0.743 0.622
H -2.266 -0.513 -0.316
H 1.347 -0.611 1.471
H -0.038 0.244 2.110
H 2.125 1.370 0.267
H 1.844 1.764 1.949
H -0.385 2.718 1.352
H 0.935 3.547 0.526
H 1.083 0.394 -1.496
H -0.580 0.187 -2.035

24
transition state, 67.1 kcal/mol above the reactant
C -0.773 -2.391 -1.395
C 0.108 -1.792 -0.304
C -0.102 -0.317 0.018
N -1.553 -0.138 0.547
C 0.659 0.133 1.254
C 1.406 1.441 1.091
C 0.488 2.597 0.722
S -0.358 2.309 -0.877
C 0.093 0.584 -1.195
H -0.564 -3.452 -1.510
H -1.838 -2.297 -1.170
H -0.601 -1.916 -2.360
H 1.157 -1.899 -0.582
H -0.015 -2.349 0.629
H -1.947 0.738 0.195
H -2.197 -0.913 0.400
H 1.324 -0.657 1.606
H -1.055 0.037 1.552
H 2.214 1.406 0.341
H 1.889 1.695 2.037
H -0.280 2.713 1.488
H 1.033 3.533 0.613
H 1.137 0.518 -1.502
H -0.528 0.293 -2.043

24
product, 10.0 kcal/mol relative to the reactant
C -0.630 -2.332 -0.722
C 0.813 -1.984 -0.361
C 1.041 -0.509 -0.217
N -3.070 0.113 0.533
C 1.376 0.086 0.934
C 1.506 1.578 0.997
C 0.209 2.246 0.535
S -0.239 1.773 -1.164
C 0.890 0.361 -1.430
H -0.749 -3.412 -0.806
H -1.326 -1.960 0.026
H -0.917 -1.896 -1.679
H 1.482 -2.375 -1.133
H 1.089 -2.473 0.575
H -2.362 0.548 -0.049
H -3.967 0.367 0.137
H 1.501 -0.500 1.836
H -3.021 0.557 1.440
H 2.323 1.926 0.360
H 1.729 1.907 2.012
H -0.605 1.961 1.201
H 0.304 3.330 0.547
H 1.858 0.753 -1.743
H 0.465 -0.188 -2.269

Bond lengths, start to saddle to product (Å; atoms in order): C3–N4 1.47, 1.55, 4.23; C5–H18 1.09, 1.74, 4.45; N4–H18 2.37, 1.14, 1.01


C=[O+]C.O=S(=O)(Cl)CCF → C=CF.COCO[S+](O)Cl

19
reactant, positions in Å
C 0.719 -0.984 -1.943
S 1.099 -1.057 -0.206
O 0.001 -1.626 0.499
O 1.597 0.223 0.223
Cl 2.642 -2.313 -0.157
C -0.680 -0.430 -2.126
F -0.783 0.796 -1.473
H 1.487 -0.367 -2.404
H 0.771 -2.002 -2.327
H -1.426 -1.094 -1.700
H -0.875 -0.268 -3.183
C 0.370 1.789 1.339
O -0.138 1.250 2.339
C -1.451 0.601 2.238
H -0.178 1.871 0.407
H 1.335 2.254 1.487
H -1.258 -0.461 2.334
H -2.025 0.987 3.071
H -1.894 0.845 1.277

19
transition state, 52.2 kcal/mol above the reactant
C 0.646 -1.129 -2.795
S 0.861 -0.399 -0.221
O -0.418 -1.055 0.059
O 0.875 1.059 0.242
Cl 2.232 -1.292 0.958
C -0.710 -1.422 -2.660
F -1.574 -0.463 -3.031
H 0.989 -0.152 -3.110
H 1.374 -1.910 -2.617
H -0.696 -1.463 -1.450
H -1.052 -2.432 -2.890
C 0.855 1.480 1.754
O 0.007 0.757 2.470
C -1.386 1.095 2.338
H 0.601 2.529 1.621
H 1.875 1.301 2.071
H -1.805 0.574 1.481
H -1.865 0.761 3.250
H -1.498 2.173 2.226

19
product, 17.4 kcal/mol relative to the reactant
C 0.073 -1.802 -2.985
S 1.666 0.190 -0.212
O 0.340 -0.629 -0.210
O 1.313 1.497 0.451
Cl 2.725 -0.807 1.161
C -1.190 -1.843 -2.566
F -1.972 -0.770 -2.622
H 0.472 -0.918 -3.463
H 0.661 -2.706 -2.948
H 0.203 -1.083 -1.090
H -1.690 -2.705 -2.147
C 0.885 1.684 2.005
O -0.052 0.834 2.359
C -1.394 1.163 1.948
H 0.604 2.730 1.928
H 1.821 1.485 2.511
H -1.526 0.900 0.902
H -2.051 0.569 2.572
H -1.578 2.224 2.106

Bond lengths, start to saddle to product (Å; atoms in order): C1–S2 1.78, 2.69, 3.77; C6–H10 1.09, 1.21, 2.17; O3–H10 2.67, 1.59, 1.00; O4–C12 2.28, 1.57, 1.62